Loss of methane, calculated reaction energy (gas phase, no zero-point energy; products apart, ions in contact; closed-shell steps only; ±0.6 kcal/mol)

reaction energy in kcal/mol
- CC(C)(C)C[OH+]CO → C.C[C+](C)COCO: 24
- COC(C)(O)CNO → C.COC(=O)CNO: -4
- CCN[Si@@H](OC)O[C@@H](C)[SiH3] → C.CCN[Si](=O)OC(C)[SiH3]: 8
- CC1=CNC[C@@H](F)[C@]1(C)Cl → C.CC1=C(Cl)C(F)CN=C1: 19
- CC(O)/C(=C/F)OP → C.O=C/C(=C/F)OP: 11
- C[C@H]1C[C@](C)(S)C1 → C.CC1CC(=S)C1: 17
- C/C(O)=C(/C)CCN → C.CC(=C=O)CCN: 16
- CCC(C)(CC(C)=N)C(C)C → C.CCC(C)(CC#N)C(C)C: 0
- CC(C)(N)CC=N → C.CC(=N)CC=N: 14
- C=C(C)C(C)(CC)C(C)C → C.C#CC(C)(CC)C(C)C: 30